Lowest calculated barriers found (gas phase, electronic energies; ±0.02 eV)

**CC[C@H]1C[C@@H](N)N1O**

| product | barrier (eV) | reaction energy (eV) |
|---|---|---|
| CCC(CC=N)NO | 2.30 | 0.05 |